Loss of ketene: 6 computed examples (gas phase, no zero-point energy; products apart; closed-shell steps only; machine-learned potential, ±3 kJ/mol)

(reaction energy; kJ/mol)
C=C(O)C(C)(P)CC | C=C=O.CCC(C)P | +71
C#COC[SiH](F)C#CO | C=C=O.C=[Si](F)C#CO | +1
C#C/C(=C\Br)SCC=O | C#CC(=S)CBr.C=C=O | +75
CCC(CC)C(=N)C(C)=O | C=C=O.CCC(C=N)CC | +128
C=C(O)CCSN | C=C=O.CCSN | +70
C=C(O)C(C)C(C)(C)C | C=C=O.CCC(C)(C)C | +65